Lowest calculated barriers found (electronic energies, gas phase; relative to separate molecules; products apart, ions in contact; ±0.6 kcal/mol)

Start: CCC#CCN.OC1=C2CON2N1
- CC/C=C(\CN)C12CON1NC2=O: Ea = 10.9 kcal/mol   energy change -88.8 kcal/mol
- CCC(=C=CN)[C@@]1(O)NN2OC[C@@H]21: Ea = 23.6 kcal/mol   energy change -54.2 kcal/mol

Start: NN1SCC(S)OC1=O
- NN(SCC=S)C(=O)O: Ea = 32.4 kcal/mol   energy change -1.5 kcal/mol
- NNSCC1OC(=O)S1: Ea = 37.4 kcal/mol   energy change 6.4 kcal/mol
- CSN(N)C(=O)OC=S: Ea = 82.7 kcal/mol   energy change 5.8 kcal/mol

Start: CC(C)(O)C(C)(N)Br
- CC(=[NH2+])C(C)(C)O.[Br-]: Ea = 18.4 kcal/mol   energy change 7.1 kcal/mol
- CC(N)(O)C(C)(C)Br: Ea = 41.7 kcal/mol   energy change -0.4 kcal/mol
- C=C(C)C(C)(N)Br.O: Ea = 72.0 kcal/mol   energy change 16.8 kcal/mol
- C=C(Br)C(C)(C)O.N: Ea = 86.8 kcal/mol   energy change 24.3 kcal/mol
- C.CC(=O)C(C)(N)Br: Ea = 88.2 kcal/mol   energy change 8.8 kcal/mol
- CC(C)=O.CC(N)Br: Ea = 91.9 kcal/mol   energy change 12.3 kcal/mol

Start: C[C@@H]1SCC2=C(O)OC[C@H]21
- C=C1C(=O)OC[C@H]1[C@H](C)S: Ea = 37.2 kcal/mol   energy change -8.9 kcal/mol
- C[C@@H]1SCC(=C=O)[C@H]1CO: Ea = 51.4 kcal/mol   energy change 7.9 kcal/mol
- C=C1[C@H](C(C)=S)CO[C@H]1O: Ea = 66.8 kcal/mol   energy change 13.7 kcal/mol

Start: C=C(OC(N)C(C)=O)C1=CC1
- C=C(O)C1=CC1.CC(=O)C=N: Ea = 48.5 kcal/mol   energy change 14.3 kcal/mol
- C[C@@]12CC(=C3C[C@@H]3O1)O[C@@H]2N: Ea = 50.5 kcal/mol   energy change 13.0 kcal/mol
- CC(=O)C(N)OC(C)=C1C=C1: Ea = 69.7 kcal/mol   energy change 10.7 kcal/mol

Start: C=C=C[C@@]1(C)CN[C@H]1C
- C=C/C=C(\C)CNC=C: Ea = 49.3 kcal/mol   energy change -18.6 kcal/mol

Start: CP(O)CC1CC=N1
- C=C/N=C/CP(C)O: Ea = 30.2 kcal/mol   energy change -6.1 kcal/mol
- C/P=C/C1CC=N1.O: Ea = 67.2 kcal/mol   energy change 38.0 kcal/mol
- C.O=PCC1CC=N1: Ea = 75.9 kcal/mol   energy change 22.8 kcal/mol
- CC1CP(C)OC=N1: Ea = 85.8 kcal/mol   energy change -20.1 kcal/mol

Start: C=NCSCF.CCCP1=CN=NC=1
- CCCP1C=NN(C/N=C/SCF)C1: Ea = 34.8 kcal/mol   energy change -24.2 kcal/mol